Easiest computed reactions found for O=C1C=C(c2ccco2)C(=O)O1, by partner (electronic energies, gas phase; relative to separate molecules)

| partner | products | barrier (eV) | reaction energy (eV) |
|---|---|---|---|
| ozone | O=C1C=C(C2=C[C@H]3OOO[C@H]3O2)C(=O)O1 | 0.21 ± 0.06 | -1.93 ± 0.06 |
| methyl azide | CN1N=N[C@H]2C(=O)OC(=O)[C@]21c1ccco1 | 0.78 ± 0.05 | -0.67 ± 0.05 |
| 1,3-butadiene | C=C[C@H]1C[C@H]2C=C[C@]1(C1=CC(=O)OC1=O)O2 | 0.91 ± 0.03 | -0.28 ± 0.03 |
| ammonia | NC(=O)/C(=C\C(=O)O)c1ccco1 | 1.28 ± 0.04 | -0.44 ± 0.04 |
| furan | O=C1OC(=O)[C@H]2C1=C1OC=C[C@H]1[C@H]1OC=C[C@@H]21 | 1.40 ± 0.03 | -0.33 ± 0.03 |
| methanethiol | CSC(=O)/C=C(\C(=O)O)c1ccco1 | 1.58 ± 0.04 | -0.28 ± 0.04 |